Computed reactions, easiest found (gas phase, no zero-point energy; closed-shell steps only; ±2 kJ/mol)

C[SiH2]/C(C)=N\SC(C)SC

| product | reaction energy (kJ/mol) | barrier (kJ/mol) |
|---|---|---|
| C=C(NSC(C)SC)[SiH2]C | 15 | 268 |

C1CO[C@H]2N[C@H]2N1

| product | reaction energy (kJ/mol) | barrier (kJ/mol) |
|---|---|---|
| N=C1CNCCO1 | -98 | 193 |
| NCCOC1C=N1 | 85 | 235 |
| NC1C=NCCO1 | -81 | 244 |
| N=C1COCCN1 | -107 | 272 |
| OCCNC1C=N1 | 73 | 274 |
| [CH]N/C=N\CCO | 151 | 318 |
| [CH]N/C=N/CCO | 135 | 365 |